O=S(=O)(Cl)Cc1ccco1 with 10 partners: lowest calculated barriers found (gas phase, no zero-point energy; reactants and products apart; closed-shell steps only; machine-learned potential, ±0.9 kcal/mol)

phosphaethene: O=S(=O)(Cl)C[C@]12C=C[C@H](O1)PC2, barrier 8.8 kcal/mol, ΔE -19.8 kcal/mol
formonitrile oxide: O=S(=O)(Cl)C[C@]12OC=C[C@H]1C=NO2, barrier 25.0 kcal/mol, ΔE -32.4 kcal/mol
cyclopentadiene: O=S(=O)(Cl)C[C@]12C=C[C@H](O1)[C@H]1C=CC[C@H]12, barrier 25.2 kcal/mol, ΔE -10.9 kcal/mol
hydroxyborane: O=[SH](Cl)(Cc1ccco1)OBO, barrier 29.7 kcal/mol, ΔE -4.2 kcal/mol
hydrogen bromide: O=S(O)(Cl)(Br)Cc1ccco1, barrier 31.1 kcal/mol, ΔE +30.6 kcal/mol
vinyl alcohol: C[C@H](O)[C@H]1C=CO/C1=C/S(=O)(=O)Cl, barrier 35.6 kcal/mol, ΔE -9.0 kcal/mol
ethanol: CCOS(=O)(O)(Cl)Cc1ccco1, barrier 46.4 kcal/mol, ΔE +30.6 kcal/mol
methanethiol: CSS(=O)(O)(Cl)Cc1ccco1, barrier 49.3 kcal/mol, ΔE +38.9 kcal/mol
methanol: COS(=O)(O)(Cl)Cc1ccco1, barrier 51.8 kcal/mol, ΔE +31.4 kcal/mol
nitrone: C=NC.O=S1(Cl)(Cc2ccco2)OO1, barrier 73.7 kcal/mol, ΔE +66.5 kcal/mol